Calculated reaction path (gas phase, electronic energies; machine-learned potential, ±1.9 kJ/mol)

C[C@H]1[C@@]2(C)C[C@@]12O → C=C(C)/C(O)=C\C

Start (Å)
C 1.95 -0.42 -0.88
C 0.70 0.34 -0.53
C -0.59 -0.31 -0.10
C -1.97 -0.10 -0.62
C -0.16 -0.91 1.21
C 0.18 0.50 0.86
O -0.26 1.65 1.48
H 2.83 0.22 -0.78
H 2.09 -1.28 -0.23
H 1.92 -0.77 -1.91
H 0.52 1.22 -1.14
H -2.26 -0.87 -1.33
H -2.05 0.87 -1.12
H -2.69 -0.11 0.20
H 0.60 -1.67 1.27
H -0.96 -1.01 1.93
H 0.43 1.96 2.07

Saddle point (Å), 162 kJ/mol above the start
C 1.56 -0.35 -0.93
C 0.86 0.77 -0.24
C -1.11 -0.08 0.42
C -1.67 -0.50 -0.89
C -0.28 -0.74 1.43
C 0.03 0.69 0.91
O -0.13 1.80 1.74
H 2.60 -0.09 -1.12
H 1.56 -1.27 -0.35
H 1.10 -0.56 -1.90
H 0.83 1.72 -0.77
H -1.03 -1.22 -1.42
H -1.85 0.36 -1.53
H -2.63 -1.00 -0.71
H 0.36 -1.59 1.23
H -0.65 -0.65 2.44
H 0.75 2.03 2.06

Product (Å), -121 kJ/mol from the start
C 1.13 0.64 -1.71
C 0.90 1.17 -0.32
C -0.58 -0.60 0.74
C -0.80 -1.40 -0.52
C -1.13 -1.00 1.89
C 0.21 0.64 0.70
O 0.16 1.30 1.91
H 1.99 1.15 -2.15
H 1.36 -0.42 -1.72
H 0.28 0.81 -2.37
H 1.37 2.13 -0.12
H 0.11 -1.89 -0.85
H -1.15 -0.77 -1.34
H -1.55 -2.16 -0.33
H -1.73 -1.90 1.92
H -1.00 -0.45 2.81
H 0.72 2.08 1.84

Changing bonds at start, saddle and product (Å; atoms numbered as listed): C2–C3 1.50, 2.25, 2.54; C5–C6 1.49, 1.55, 2.43


CCC(=O)C/C(N)=N/C → C/C=C(\[O-])C/C(N)=[NH+]/C ([1,5] hydrogen shift)

Start (Å)
C 0.87 3.05 -0.69
C 0.92 1.89 0.29
C 1.16 0.56 -0.36
O 1.35 0.44 -1.56
C 1.08 -0.67 0.53
C -0.23 -1.37 0.29
N -0.34 -1.95 -0.96
N -1.09 -1.42 1.23
C -2.33 -2.12 0.93
H 1.82 3.15 -1.22
H 0.10 2.88 -1.44
H 0.66 3.98 -0.17
H -0.00 1.80 0.87
H 1.71 2.03 1.04
H 1.12 -0.40 1.58
H 1.91 -1.33 0.27
H 0.25 -1.54 -1.67
H -1.27 -2.18 -1.27
H -2.87 -1.66 0.10
H -2.98 -2.10 1.80
H -2.15 -3.17 0.67

Saddle point (Å), 149 kJ/mol above the start
C 0.25 3.01 0.05
C 0.69 1.61 0.38
C 1.18 0.79 -0.66
O 1.15 1.00 -1.88
C 1.49 -0.65 -0.21
C 0.17 -1.36 -0.06
N 0.06 -2.64 -0.44
N -0.81 -0.68 0.43
C -2.14 -1.20 0.59
H 1.10 3.69 -0.11
H -0.33 3.02 -0.87
H -0.36 3.43 0.85
H -0.46 0.42 0.52
H 1.10 1.42 1.36
H 2.00 -0.68 0.75
H 2.10 -1.15 -0.97
H 0.82 -3.07 -0.92
H -0.83 -3.10 -0.45
H -2.59 -1.42 -0.38
H -2.75 -0.46 1.09
H -2.14 -2.11 1.20

Product (Å), +145 kJ/mol from the start
C 0.41 3.09 0.07
C 0.86 1.69 0.38
C 1.09 0.78 -0.63
O 0.85 0.86 -1.86
C 1.45 -0.65 -0.14
C 0.16 -1.38 -0.06
N 0.04 -2.62 -0.51
N -0.85 -0.74 0.47
C -2.20 -1.26 0.53
H 1.25 3.79 -0.04
H -0.13 3.09 -0.88
H -0.24 3.49 0.84
H -0.61 0.26 0.63
H 1.28 1.48 1.36
H 1.92 -0.65 0.84
H 2.10 -1.13 -0.87
H 0.82 -3.03 -1.00
H -0.85 -3.09 -0.57
H -2.58 -1.47 -0.47
H -2.83 -0.50 0.99
H -2.25 -2.16 1.14

Changing bonds at start, saddle and product (Å; atoms numbered as listed): C2–H13 1.09, 1.66, 2.07; N8–H13 3.42, 1.15, 1.05